Easiest reactions found, calculated (electronic energies, gas phase; reactants and products apart; closed-shell steps only)

Reactant: C=C(C)C(=O)C(=O)C=O
Product: C=C1CC(O)C(=O)C1=O
Barrier: 47.1 ± 0.4 kcal/mol
Reaction energy: -9.9 ± 0.4 kcal/mol

Reactant: C=C(C)C(=O)C(=O)C=O
Product: C=C(C)C(O)=C=O.[C-]#[O+]
Barrier: 47.4 ± 0.4 kcal/mol
Reaction energy: 13.0 ± 0.4 kcal/mol

Reactant: C=C(C)C(=O)C(=O)C=O
Product: CC(=C=O)COC=C=O
Barrier: 56.4 ± 0.5 kcal/mol
Reaction energy: 28.5 ± 0.4 kcal/mol

Reactant: C=C(C)C(=O)C(=O)C=O
Product: C=C(C)C(=O)[C]O.[C-]#[O+]
Barrier: 60.1 ± 0.4 kcal/mol
Reaction energy: 49.2 ± 0.4 kcal/mol

Reactant: C=C(C)C(=O)C(=O)C=O
Product: C=C1COCC(=O)C1=O
Barrier: 67.0 ± 0.4 kcal/mol
Reaction energy: 0.7 ± 0.4 kcal/mol

Reactant: C=C(C)C(=O)C(=O)C=O
Product: CC1=C2OC(OC1)C2=O
Barrier: 73.8 ± 0.4 kcal/mol
Reaction energy: 50.9 ± 0.4 kcal/mol

Reactant: CC/C(C)=C(/C)C(C)=O
Product: C/C=C(C)\C(C)=C(\C)O
Barrier: 32.3 ± 0.4 kcal/mol
Reaction energy: 5.9 ± 0.4 kcal/mol

Reactant: CC/C(C)=C(/C)C(C)=O
Product: C/C(O)=C(\C)C1(C)CC1
Barrier: 61.4 ± 0.4 kcal/mol
Reaction energy: 18.9 ± 0.4 kcal/mol

Reactant: CC/C(C)=C(/C)C(C)=O
Product: CC1=C(C)[C@@H](C)[C@@H](C)O1
Barrier: 65.1 ± 0.4 kcal/mol
Reaction energy: -3.0 ± 0.4 kcal/mol

Reactant: CC/C(C)=C(/C)C(C)=O
Product: C/C=C(/C)[C@@]1(C)O[C@@H]1C
Barrier: 75.6 ± 0.4 kcal/mol
Reaction energy: 21.1 ± 0.4 kcal/mol

Reactant: CC/C(C)=C(/C)C(C)=O
Product: C/C=C(\C)C(C)=O.C=C
Barrier: 76.4 ± 2.0 kcal/mol
Reaction energy: 23.2 ± 0.4 kcal/mol

Reactant: CC/C(C)=C(/C)C(C)=O
Product: C.C/C=C(/C)C(C)=C=O
Barrier: 80.6 ± 0.4 kcal/mol
Reaction energy: 23.6 ± 0.4 kcal/mol

Reactant: C#C[SiH](OC)OC
Product: C=C=[Si](OC)OC
Barrier: 63.9 ± 0.5 kcal/mol
Reaction energy: 32.3 ± 0.5 kcal/mol

Reactant: C#C[SiH](OC)OC
Product: CO[SiH]1C=CCO1
Barrier: 77.1 ± 2.1 kcal/mol
Reaction energy: -26.9 ± 0.5 kcal/mol

Reactant: C#C[SiH](OC)OC
Product: COC=C=[SiH]OC
Barrier: 78.8 ± 0.5 kcal/mol
Reaction energy: 57.7 ± 0.5 kcal/mol

Reactant: C#C[SiH](OC)OC
Product: C=C=[SiH]OC.C=O
Barrier: 79.3 ± 0.5 kcal/mol
Reaction energy: 78.5 ± 0.5 kcal/mol

Reactant: C#C[SiH](OC)OC
Product: CO[Si]1(OC)C=C1
Barrier: 83.4 ± 0.5 kcal/mol
Reaction energy: 9.3 ± 0.5 kcal/mol

Reactant: C#C[SiH](OC)OC
Product: C.C#C[Si](=O)OC
Barrier: 85.2 ± 0.5 kcal/mol
Reaction energy: 15.6 ± 0.5 kcal/mol

Reactant: C=C1OC1(C)Cl.ClC1CNN1
Product: C[C@@]1(N2C[C@@H](Cl)N2)O[C@@]1(C)Cl
Barrier: 40.8 ± 0.8 kcal/mol
Reaction energy: -36.0 ± 0.8 kcal/mol

Reactant: F/C(Br)=C1\OC=CCCO1
Product: C=C/C=C\OC(=O)C(F)Br
Barrier: 44.7 ± 0.8 kcal/mol
Reaction energy: -23.7 ± 0.7 kcal/mol

Reactant: F/C(Br)=C1\OC=CCCO1
Product: O=C1OCCC=CC1(F)Br
Barrier: 53.7 ± 2.1 kcal/mol
Reaction energy: -35.6 ± 0.7 kcal/mol

Reactant: F/C(Br)=C1\OC=CCCO1
Product: C=C/C=C\O/C(O)=C(\F)Br
Barrier: 67.0 ± 0.7 kcal/mol
Reaction energy: 5.5 ± 0.7 kcal/mol

Reactant: C=C(Br)C(O)(O)BS
Product: B=S.CC(Br)=C(O)O
Barrier: 28.7 ± 0.6 kcal/mol
Reaction energy: 4.7 ± 0.6 kcal/mol

Reactant: C=C(Br)C(O)(O)BS
Product: CC1(Br)B(S)C1(O)O
Barrier: 39.9 ± 0.6 kcal/mol
Reaction energy: 15.2 ± 0.6 kcal/mol

Reactant: C=C(Br)C(O)(O)BS
Product: C=C(Br)C(=O)BS.O
Barrier: 45.0 ± 0.6 kcal/mol
Reaction energy: 7.2 ± 0.6 kcal/mol

Reactant: C=C(Br)C(O)(O)BS
Product: C=C(Br)C(=O)[BH-]([OH2+])S
Barrier: 45.4 ± 0.6 kcal/mol
Reaction energy: -8.7 ± 0.6 kcal/mol

Reactant: C=C(Br)C(O)(O)BS
Product: C=C(Br)C1(O)OB1S.[H][H]
Barrier: 52.3 ± 0.6 kcal/mol
Reaction energy: 14.5 ± 0.6 kcal/mol